Calculated relative energies of isomers, kJ/mol (gas phase, electronic energies; best shapes found; ±2 kJ/mol)

CC(=C=O)C(C)(C)CC(O)Cl  0
CC(=C=O)C(C)(C)C(O)CCl  2
CC1(C)[C@@H]([C@H](O)Cl)[C@@]1(C)C=O  13

---

CCSC#CC(C)N  0
CCS/C=C1/NC1C  30
CC[NH2+]C(C)C#C[S-]  93
C/C=[S+]/[C-]=C/C(C)N  155

---

C[C@@]12CCN1[C@@H](F)NC(=O)C2  0
CCC(C)(C)/N=C(/F)N=C=O  5
CC1(C)CCN1C(F)N=C=O  53
CC(C)(CCOC#N)/N=C/F  128

---

Cc1nc[nH]c1N  0
CC1=NCN=C1N  14
CC1N=CNC1=N  26
CC1=NCNC1=N  35
CC1=NC=NC1N  74
Cc1ncn[c-]1[NH3+]  147
CC1=C([NH-])[NH2+]C=N1  242